[1,3] hydrogen shift, calculated (gas phase, electronic energies; closed-shell steps only; ±0.03 eV)

barrier in eV
CCC(=S)NC(C)C>>CC/C(S)=N\C(C)C  1.68
CC(=O)[NH2+]Cc1ccc(C)cc1>>C/C(O)=[NH+]/Cc1ccc(C)cc1  1.68
C/C=C/[C@@]1(C)C[C@H](N)N=C1O>>C/C=C/[C@@]1(C)C[C@H](N)NC1=O  1.73
N[SiH]1C(=O)CCOC1=S>>N[Si]1=C(S)OCCC1=O  2.19
C[S+]1SC(=C=C[SiH3])C[BH-]1S>>C[S+]1S/C(=C\C=[SiH2])C[BH-]1S  2.26
COC1(S)SCNC1=O>>COC1(S)SCN=C1O  2.29
Cn1oc(N)nc1=S>>Cn1oc(=N)[nH]c1=S  2.42
CS/C(CCN)=C(/CO)N=O>>CSC(=C/C[NH3+])/C(CO)=N/[O-]  2.43
C=C(C)CC(=S)C(=O)OC>>C=C(C)/C=C(/S)C(=O)OC  2.50
C=C(CCCCl)NCN>>C/C(CCCCl)=N/CN  2.72
CC(=N)C[SiH](C)CF>>C=C(N)C[SiH](C)CF  2.90
C/C(=N/CC(C)N)ON>>C=C(NCC(C)N)ON  2.91
C=CC(N)(N)C(C)[SiH2]N>>C=CC(N)(N)[C-](C)[SiH2][NH3+]  3.07
CCC(=O)C(F)N=O>>C/C=C(\O)C(F)N=O  3.26
CCN(CN)C1=C(F)CN1>>CC[NH+](CN)C1=C(F)C[N-]1  3.27